Calculated barriers (electronic energies, gas phase; relative to separate molecules; closed-shell steps only; machine-learned potential)

COB1COCC1N
→ C=CN.COB1CO1: barrier 46.8 ± 0.6 kcal/mol
→ COCC1NB1OC: barrier 64.6 ± 0.6 kcal/mol
→ CO[B-]1=C(N)C[OH+]C1: barrier 65.4 ± 0.6 kcal/mol
→ COB1C=COC1.N: barrier 73.4 ± 0.6 kcal/mol

CO/C=N/C(C)=S
→ COC1N=C(C)S1: barrier 15.8 ± 0.5 kcal/mol
→ C=C([S-])/[NH+]=C/OC: barrier 64.7 ± 0.5 kcal/mol
→ C=C1SN1COC: barrier 82.8 ± 2.1 kcal/mol

C/C=C1\NC1F.C=C(NN)SC
→ CC[C@@]1(C/C(=N\N)SC)N[C@H]1F: barrier 32.0 ± 0.9 kcal/mol
→ C=C(SC)N(N)[C@@]1(CC)N[C@@H]1F: barrier 51.5 ± 0.9 kcal/mol

C=CCC(F)(CN)C(=O)Cl
→ C=CCC1(F)CNC1=O.Cl: barrier 27.1 ± 0.7 kcal/mol
→ C=CC/C(F)=C(/O)Cl.C=N: barrier 51.4 ± 0.7 kcal/mol
→ C=CC/C(F)=C(\O)Cl.C=N: barrier 52.0 ± 0.7 kcal/mol
→ C=CC[C@@]1(F)CN[C@@]1(O)Cl: barrier 55.1 ± 0.7 kcal/mol
→ C=CCO/C(Cl)=C(/F)CN: barrier 55.4 ± 0.7 kcal/mol
→ C[C@@H]1C[C@](F)(C(=O)Cl)CN1: barrier 58.0 ± 0.7 kcal/mol
→ C=CC/C(=C/N)C(=O)Cl.F: barrier 67.5 ± 0.7 kcal/mol
→ NC[C@@]1(F)C=CCO[C@@H]1Cl: barrier 81.3 ± 0.7 kcal/mol

C=CONSC.CCNC(C)O
→ CCN[C@@H](C)O[C@H](C)ONSC: barrier 50.7 ± 0.8 kcal/mol

CCN1CCC(Br)=NC1
→ C=[N+](CC)CCC#N.[Br-]: barrier 39.7 ± 0.6 kcal/mol
→ CC[NH+]1CC=C(Br)[N-]C1: barrier 58.8 ± 0.6 kcal/mol
→ BrC1=NCNCC1.C=C: barrier 71.4 ± 0.6 kcal/mol

COC1=C(C)SCC1
→ CC1(C)SCCC1=O: barrier 49.8 ± 2.1 kcal/mol
→ COC1=C(C)[SH+]C[CH-]1: barrier 62.5 ± 0.6 kcal/mol
→ C/C=C(/OC)C(C)=S: barrier 75.3 ± 0.6 kcal/mol

C/N=C(/N)C1N=C1C
→ C=N/C(N)=C/C(C)=N: barrier 55.9 ± 0.6 kcal/mol
→ C=N[C@@]1(N)[C@H]2N[C@]21C: barrier 57.1 ± 0.6 kcal/mol
→ C=C1[N-]C1C(=[NH2+])NC: barrier 60.3 ± 0.6 kcal/mol
→ CN1C(=N)[C@@H]2N[C@@]21C: barrier 68.6 ± 0.6 kcal/mol
→ CC1=CN1.CN=C=N: barrier 73.0 ± 0.6 kcal/mol
→ C=N/C(N)=C/N=C/C: barrier 75.6 ± 0.8 kcal/mol